Computed reactant, transition state and product (electronic energies, gas phase; from a machine-learned potential, ±0.8 kcal/mol)

C#CCC/N=C(\CB(O)O)OC → C#CCC/[NH+]=C(\CB([O-])O)OC ([1,5] hydrogen shift)

24
reactant, positions in Å
C 0.45 -1.00 1.65
C 0.23 -1.22 0.18
O 1.23 -1.95 -0.34
C 1.16 -2.17 -1.75
N -0.70 -0.79 -0.57
C -1.76 0.03 -0.02
B 1.26 0.31 2.00
O 1.92 0.32 3.19
O 1.32 1.43 1.23
C -2.08 1.15 -1.01
C -0.93 2.04 -1.22
C 0.03 2.75 -1.36
H 1.00 -1.86 2.04
H -0.50 -0.97 2.17
H 2.05 -2.75 -1.99
H 1.17 -1.22 -2.28
H 0.26 -2.71 -2.01
H -2.65 -0.58 0.11
H -1.51 0.48 0.95
H 2.35 1.16 3.35
H 0.82 1.41 0.41
H -2.36 0.71 -1.96
H -2.92 1.74 -0.65
H 0.86 3.40 -1.49

24
transition state, 39.3 kcal/mol above the reactant
C 0.28 -1.29 1.77
C 0.31 -1.30 0.35
O 1.25 -2.03 -0.20
C 1.60 -1.77 -1.57
N -0.29 -0.36 -0.40
C -1.52 0.22 0.14
B 1.29 0.14 1.91
O 1.84 0.12 3.18
O 1.41 0.97 0.94
C -2.23 1.00 -0.97
C -1.41 2.11 -1.46
C -0.70 3.01 -1.84
H 0.75 -2.12 2.26
H -0.67 -1.00 2.21
H 2.30 -2.55 -1.83
H 2.07 -0.79 -1.64
H 0.71 -1.79 -2.20
H -2.17 -0.58 0.48
H -1.30 0.89 0.98
H 2.39 0.89 3.29
H 0.49 0.41 -0.25
H -2.46 0.33 -1.79
H -3.17 1.39 -0.58
H -0.08 3.80 -2.16

24
product, 29.3 kcal/mol relative to the reactant
C 0.20 -1.52 1.66
C 0.41 -1.19 0.28
O 1.48 -1.69 -0.27
C 2.06 -1.01 -1.39
N -0.34 -0.35 -0.39
C -1.36 0.49 0.22
B 0.99 -0.20 2.38
O 1.09 -0.43 3.75
O 1.37 0.79 1.65
C -2.26 1.07 -0.87
C -1.48 1.74 -1.91
C -0.77 2.24 -2.75
H 0.71 -2.45 1.93
H -0.84 -1.54 1.97
H 3.00 -1.50 -1.58
H 2.22 0.04 -1.12
H 1.42 -1.10 -2.28
H -1.96 -0.10 0.90
H -0.84 1.27 0.78
H 1.54 0.33 4.14
H 0.02 0.02 -1.26
H -2.85 0.28 -1.32
H -2.95 1.78 -0.41
H -0.18 2.72 -3.49

Bond lengths, start to saddle to product (Å; atoms in order): O9–H21 0.96, 1.60, 3.29; N5–H21 2.84, 1.11, 1.01


C=C(N)C(C)(CC)C(=C)O → C=C([O-])C(C)(CC)C(C)=[NH2+] ([1,5] hydrogen shift)

25
reactant, positions in Å
C 0.43 1.40 -1.75
C 0.87 0.77 -0.64
N 2.18 0.88 -0.20
C 0.01 -0.15 0.22
C 0.19 0.19 1.70
C -1.49 -0.10 -0.14
C -2.22 1.17 0.26
C 0.51 -1.56 -0.10
C 0.87 -2.48 0.80
O 0.52 -1.88 -1.42
H -0.61 1.40 -2.03
H 1.11 2.00 -2.34
H 2.82 1.26 -0.88
H 2.55 0.04 0.21
H -0.03 1.24 1.86
H 1.20 0.00 2.04
H -0.50 -0.40 2.30
H -1.61 -0.29 -1.21
H -1.95 -0.95 0.36
H -3.24 1.15 -0.12
H -2.27 1.28 1.34
H -1.73 2.06 -0.15
H 0.83 -2.27 1.85
H 1.18 -3.46 0.47
H 0.47 -1.06 -1.93

25
transition state, 27.6 kcal/mol above the reactant
C 0.56 0.84 -1.94
C 0.82 0.75 -0.54
N 1.92 1.26 -0.02
C 0.00 -0.19 0.26
C 0.25 -0.07 1.75
C -1.50 -0.08 -0.05
C -2.12 1.27 0.29
C 0.46 -1.62 -0.36
C 0.85 -2.58 0.53
O 0.36 -1.74 -1.63
H -0.46 1.10 -2.19
H 1.29 1.39 -2.52
H 2.57 1.76 -0.60
H 2.22 1.01 0.91
H 0.08 0.95 2.09
H 1.26 -0.37 2.03
H -0.43 -0.72 2.29
H -1.66 -0.33 -1.10
H -1.99 -0.88 0.52
H -3.18 1.28 0.02
H -2.05 1.48 1.35
H -1.63 2.08 -0.25
H 0.88 -2.42 1.59
H 1.07 -3.56 0.15
H 0.55 -0.36 -2.11

25
product, 24.8 kcal/mol relative to the reactant
C 0.69 0.70 -1.87
C 0.78 0.53 -0.39
N 1.75 1.18 0.24
C -0.17 -0.29 0.32
C -0.05 -0.24 1.83
C -1.62 -0.09 -0.14
C -2.19 1.27 0.22
C 0.37 -1.72 -0.35
C 1.58 -2.14 0.14
O -0.34 -2.16 -1.27
H -0.09 1.43 -2.10
H 1.63 1.05 -2.29
H 2.51 1.58 -0.28
H 1.85 1.09 1.23
H -0.28 0.76 2.22
H 0.93 -0.53 2.19
H -0.77 -0.94 2.27
H -1.67 -0.26 -1.21
H -2.21 -0.89 0.31
H -3.20 1.38 -0.16
H -2.23 1.42 1.30
H -1.59 2.08 -0.20
H 2.07 -1.64 0.96
H 1.99 -3.08 -0.19
H 0.40 -0.25 -2.32

Changing bonds at start, saddle and product (Å; atoms numbered as listed): O10–H25 0.97, 1.48, 2.30; C1–H25 2.48, 1.21, 1.09